Computed reactions and their energies (gas phase, no zero-point energy; reactants and products apart; closed-shell steps only; ±0.7 kcal/mol)

From C#CC(C)NO.CC1(F)OC1=O
1. C#C[C@@H](C)NO[C@]1(O)O[C@]1(C)F; reaction energy -15 kcal/mol

---

From CCC(O)(O)SSC(F)CO
1. CCC(=O)O.OCC(F)SS; reaction energy +2 kcal/mol
2. CCC(=O)SSC(F)CO.O; reaction energy 0 kcal/mol
3. CCC(O)(O)SS/C=C\O.F; reaction energy +8 kcal/mol
4. C=C(F)SSC(O)(O)CC.O; reaction energy +15 kcal/mol

---

From C=C1SNN(CC)C1(C)N
1. C=CSNN(CC)C(C)=N; reaction energy +8 kcal/mol
2. CCN1NS[C@@]2(C)N[C@@]12C; reaction energy +9 kcal/mol
3. C=C1SNN(CC)C1=C.N; reaction energy +16 kcal/mol
4. C=C(SNNCC)C(C)=N; reaction energy +13 kcal/mol
5. C=C.C=C1SNNC1(C)N; reaction energy +21 kcal/mol

---

From C[C@@H](CO)C[C@@H](O)SS
1. C=C(C)CC(O)SS.O; reaction energy +12 kcal/mol
2. CC(/C=C/SS)CO.O; reaction energy +16 kcal/mol
3. C=O.CCCC(O)SS; reaction energy +21 kcal/mol

---

From C=CC1(F)CO1.O[C@@H]1C[C@@]1(F)Cl
1. C[C@@H](O[C@@H]1C[C@@]1(F)Cl)[C@@]1(F)CO1; reaction energy -19 kcal/mol
2. F[C@]1(CCO[C@@H]2C[C@@]2(F)Cl)CO1; reaction energy -18 kcal/mol

---

From C[C@@H](O)C[C@](C)(N)Cl
1. CC(=N)CC(C)O.Cl; reaction energy +18 kcal/mol
2. C/C=C/C(C)(N)Cl.O; reaction energy +15 kcal/mol
3. C=C(N)CC(C)O.Cl; reaction energy +20 kcal/mol
4. C=CCC(C)(N)Cl.O; reaction energy +15 kcal/mol
5. C/C(N)=C\C(C)O.Cl; reaction energy +21 kcal/mol
6. CC(C)(N)Cl.CC=O; reaction energy +14 kcal/mol

---

From C=C(N)/C(Cl)=C(\N)CCl
1. C/C(N)=C(/Cl)C(=N)CCl; reaction energy -6 kcal/mol
2. [CH-]=C([NH3+])/C(Cl)=C(\N)CCl; reaction energy +66 kcal/mol

---

From C=NCC[SiH3].CCSP(N)O
1. CCSP(O)NCNCC[SiH3]; reaction energy -14 kcal/mol